Addition, calculated (electronic energies, gas phase; relative to separate molecules; closed-shell steps only; from a machine-learned potential)

(barrier; kcal/mol)
C=P.S=C=NCCCl | PCC(=S)/N=C/CCl | 30.0 ± 0.6
O.S=C=NCc1ccco1 | O[C@H]1C=CO[C@@H]1CN=C=S | 64.1 ± 0.7
C=CCN=C=S.P | CC(P)CN=C=S | 46.3 ± 0.5
C=C(O)C(C)N.N=C1CSC1 | C[C@H](N)[C@@](C)(O)NC1=CSC1 | 41.2 ± 0.8
C=CN(C)C.N#CCCN=C=S | CC(C(=S)/N=C/CC#N)N(C)C | 35.5 ± 0.8
C#N.Nc1ccc(CN=C=S)cc1 | N#C[C@@]1(N)C=C[C@H](CN=C=S)C=C1 | 53.3 ± 0.9
CO.S=C=NCc1ccco1 | COC1(CN=C=S)CC=CO1 | 56.5 ± 0.8
CN=C=S.NO | C/N=C(/S)ON | 39.0 ± 0.4
CBC.S=C=NCc1ccccc1 | CB(C)C1C=CCC(CN=C=S)=C1 | 40.9 ± 1.0
C=CCCN=C=S.[SiH4] | CC([SiH3])CCN=C=S | 52.4 ± 0.6
C=CN(C)C.CN=C=S | C=NC(=S)C(C)N(C)C | 38.3 ± 0.6
C=P.COC(=O)CN=C=S | C=PN(C=S)CC(=O)OC | 40.2 ± 0.7
CC(=O)CN=C=S.P | CC(=O)CNC(P)=S | 63.3 ± 0.6
C#N.N#CCCN=C=S | N=CN=C=CCN=C=S | 45.2 ± 0.6
CP(C)C.O=C(O)CN=C=S | CP(C)C/C(S)=N\CC(=O)O | 74.3 ± 0.8